Computed reactions and their energies (gas phase, no zero-point energy; reactants and products apart; ±0.04 eV)

Reactions of C1=NC2ON2C1.CS/C=C(/C)O

| product | reaction energy (eV) |
|---|---|
| CS[C@H](C(C)=O)[C@@H]1CN2O[C@@H]2N1 | -1.28 |
| C=C(O)CSC.OC1N=CC=N1 | -1.76 |